Easiest reactions found, calculated (electronic energies, gas phase; products apart; from a machine-learned potential)

From C=CN(CC)C(F)(C=C)CO
* CCN1C(CO)=CCCC1F, ΔE = -1.07 ± 0.03 eV; barrier 1.64 ± 0.04 eV
* C=CN(CC)/C(F)=C\C.C=O, ΔE = 0.69 ± 0.03 eV; barrier 2.35 ± 0.03 eV  (loss of formaldehyde)
* C/C=C(\F)CO.C=C=NCC, ΔE = 0.99 ± 0.03 eV; barrier 3.04 ± 0.03 eV
* C=CC1(F)COCCN1CC, ΔE = -0.54 ± 0.03 eV; barrier 3.52 ± 0.03 eV


From O=C=C1OCCC(=C=S)O1
* O=C1OCCC#CSC1=O, ΔE = -1.54 ± 0.03 eV; barrier 1.05 ± 0.03 eV  ([3,3] sigmatropic shift)
* O=C(C#[O+])OCCC#C[S-], ΔE = 0.39 ± 0.09 eV; barrier 1.10 ± 0.09 eV  (ring opening)
* O=C1C(=S)[C@]23CCO[C@]12O3, ΔE = -0.13 ± 0.03 eV; barrier 2.00 ± 0.09 eV


From CC1=CCC(=S)ON1
* C=CC(C)=N.O=C=S, ΔE = -1.77 ± 0.02 eV; barrier 0.66 ± 0.02 eV  (retro-[4+2] cycloaddition)
* CC1=CC=C(S)ON1, ΔE = 0.44 ± 0.02 eV; barrier 2.50 ± 0.02 eV  ([1,3] hydrogen shift)
* CC1=NO[C@]2(S)C[C@H]12, ΔE = 0.28 ± 0.02 eV; barrier 2.64 ± 0.03 eV